Calculated reactions, lowest barriers found (gas phase, no zero-point energy; ±0.7 kcal/mol)

Start: C[C@@]1(C[O-])N=CN[C@@H](F)[N+]1=O
→ CC1=N[C@@H](N[C@@H](F)N=O)OC1: Ea = 30.2 kcal/mol, energy change -29.4 kcal/mol  ([3,4] sigmatropic shift)

---

Start: CC1Oc2csn1[nH]n2C
→ C/N=C(\C=S)OC(C)N=N: Ea = 3.5 kcal/mol, energy change -50.8 kcal/mol
→ C/C=N/NN(C)C(=O)C=S: Ea = 16.1 kcal/mol, energy change -53.5 kcal/mol